Calculated reactions, lowest barriers found (electronic energies, gas phase; reactants and products apart; closed-shell steps only)

CS[C@H](C)[C@@H](N)C=S
  CS[C@H](C)[C@H](S)C=N   ΔE -2.6 ± 0.6 kcal/mol, Ea = 31.6 ± 0.6 kcal/mol
  C=CSC.N/C=C\S   ΔE 18.4 ± 0.6 kcal/mol, Ea = 40.5 ± 0.6 kcal/mol
  CS[C@H](C)[C@H]1N[C@@H]1S   ΔE 10.4 ± 0.6 kcal/mol, Ea = 43.7 ± 0.6 kcal/mol
  C=C[C@@H](N)[C@H](S)SC   ΔE 3.1 ± 0.6 kcal/mol, Ea = 49.2 ± 0.6 kcal/mol
  C=[S+][C@H](C)[C@@H](N)C[S-]   ΔE 48.5 ± 2.1 kcal/mol, Ea = 52.0 ± 2.1 kcal/mol  ([1,5] hydrogen shift)

* * *

C=C(S)SC.C=C1CON1
  CSC(=S)CC1(C)CON1   ΔE -39.7 ± 0.7 kcal/mol, Ea = 19.7 ± 0.7 kcal/mol  (addition)
  CSC(C)(S)CC1=CON1   ΔE -26.0 ± 0.7 kcal/mol, Ea = 34.4 ± 0.7 kcal/mol  (addition)

* * *

C=NCC(C)(S)SCC=S
  C=NC[C@]1(C)SC[C@H](S)S1   ΔE -19.2 ± 0.7 kcal/mol, Ea = 23.4 ± 0.7 kcal/mol
  C=NCC(C)=S.S=CCS   ΔE 19.1 ± 0.7 kcal/mol, Ea = 39.3 ± 0.7 kcal/mol
  C=NC.CC(=S)SCC=S   ΔE 12.7 ± 0.7 kcal/mol, Ea = 45.4 ± 0.7 kcal/mol
  C=NCC1(C)SCCSS1   ΔE -24.7 ± 0.7 kcal/mol, Ea = 49.9 ± 0.8 kcal/mol
  C=NCC(C)(S)S/C=C/S   ΔE -1.3 ± 0.7 kcal/mol, Ea = 57.1 ± 0.7 kcal/mol  ([1,3] hydrogen shift)
  C=NC[C@]1(S)C[C@H](S)CS1   ΔE -19.4 ± 0.7 kcal/mol, Ea = 63.0 ± 0.7 kcal/mol

* * *

O=C(O)O[C@H]1CC[C@@H]2C[C@@H]21
  O=C=O.O[C@H]1CC[C@@H]2C[C@@H]21   ΔE 5.6 ± 0.4 kcal/mol, Ea = 43.5 ± 0.4 kcal/mol  (loss of carbon dioxide)
  C1=C[C@H]2C[C@H]2C1.O=C(O)O   ΔE 17.5 ± 0.4 kcal/mol, Ea = 44.9 ± 0.4 kcal/mol
  C1=C2CC2CC1.O=C(O)O   ΔE 55.4 ± 0.4 kcal/mol, Ea = 66.3 ± 0.4 kcal/mol
  C=C1CCC(OC(=O)O)C1   ΔE -5.2 ± 0.4 kcal/mol, Ea = 70.2 ± 2.0 kcal/mol
  O=C(O)[C@@H]1C[C@H]2CC[C@@H]1O2   ΔE -7.5 ± 0.4 kcal/mol, Ea = 95.5 ± 0.4 kcal/mol

* * *

C=C(C)OC#N.Cc1cc(Cl)sn1
  CC1=C[C@]2(Cl)SN1C[C@]2(C)OC#N   ΔE 7.8 ± 0.9 kcal/mol, Ea = 42.1 ± 0.9 kcal/mol  ([4+2] cycloaddition)
  C=C(C[C@H]1C(C)=NS[C@@H]1Cl)OC#N   ΔE -4.5 ± 0.9 kcal/mol, Ea = 47.2 ± 0.9 kcal/mol  (addition)
  C=C(CC1(Cl)CC(C)=NS1)OC#N   ΔE -2.1 ± 0.9 kcal/mol, Ea = 47.3 ± 0.9 kcal/mol  (addition)
  C=C(CC1(C)C=C(Cl)SN1)OC#N   ΔE 9.3 ± 0.9 kcal/mol, Ea = 48.9 ± 0.9 kcal/mol  (addition)
  CC1=CC(Cl)(/C=C(/C)OC#N)SN1   ΔE 6.0 ± 0.9 kcal/mol, Ea = 66.9 ± 0.9 kcal/mol  (addition)
  CC1=CC(Cl)SN1/C=C(/C)OC#N   ΔE 11.0 ± 0.9 kcal/mol, Ea = 79.1 ± 0.9 kcal/mol  (addition)

* * *

C[C@H](F)C[C@@H](F)C=S
  C[C@H]1C[C@@H](F)[C@@H](F)S1   ΔE -17.0 ± 0.6 kcal/mol, Ea = 57.7 ± 0.6 kcal/mol
  C/C(F)=C\C(F)CS   ΔE -1.5 ± 0.6 kcal/mol, Ea = 61.6 ± 0.6 kcal/mol
  CC(F)/C=C\C=S.F   ΔE 10.2 ± 0.6 kcal/mol, Ea = 62.8 ± 0.6 kcal/mol  (loss of hydrogen fluoride)
  C=CCC(F)C=S.F   ΔE 16.8 ± 0.6 kcal/mol, Ea = 63.0 ± 0.6 kcal/mol  (loss of hydrogen fluoride)
  C/C=C\C(F)C=S.F   ΔE 16.7 ± 0.6 kcal/mol, Ea = 63.6 ± 0.6 kcal/mol  (loss of hydrogen fluoride)
  C/C=C/C(F)C=S.F   ΔE 15.5 ± 0.6 kcal/mol, Ea = 64.3 ± 0.6 kcal/mol  (loss of hydrogen fluoride)
  C[C@H](F)[C@@H]1SC[C@@H]1F   ΔE -3.2 ± 0.6 kcal/mol, Ea = 69.1 ± 0.6 kcal/mol
  CC(F)CC=C=S.F   ΔE 11.8 ± 0.6 kcal/mol, Ea = 69.4 ± 0.6 kcal/mol  (loss of hydrogen fluoride)

* * *

C=CC(C)(O)CNCC
  C/C=C(/C)O.C=NCC   ΔE 18.2 ± 0.6 kcal/mol, Ea = 53.9 ± 0.6 kcal/mol
  C=C.C=CC(C)(O)CN   ΔE 21.9 ± 0.6 kcal/mol, Ea = 74.8 ± 0.6 kcal/mol  (loss of ethylene)
  C=CC(C)=O.CCNC   ΔE 14.0 ± 0.6 kcal/mol, Ea = 91.7 ± 0.6 kcal/mol
  C.C=CC(C)(O)CN=C   ΔE 18.2 ± 0.6 kcal/mol, Ea = 116.0 ± 0.6 kcal/mol  (loss of methane)

* * *

CCN(N=C=N)[SiH2]C
  C/C=N/[SiH2]C.N#CN   ΔE -16.3 ± 0.6 kcal/mol, Ea = 39.0 ± 0.6 kcal/mol
  C/C=N\[SiH2]C.N#CN   ΔE -14.0 ± 0.6 kcal/mol, Ea = 39.1 ± 0.6 kcal/mol
  CCN[SiH](C)N=C=N   ΔE -64.0 ± 0.6 kcal/mol, Ea = 51.5 ± 0.6 kcal/mol
  CCN1N=C(N)C[SiH2]1   ΔE -21.0 ± 0.6 kcal/mol, Ea = 72.4 ± 0.6 kcal/mol

* * *

C=C(C)NC(N)CN
  CC(C)=N.N=CCN   ΔE 14.8 ± 0.6 kcal/mol, Ea = 46.7 ± 0.6 kcal/mol
  C=C(C)/N=C/CN.N   ΔE 15.7 ± 0.6 kcal/mol, Ea = 52.2 ± 0.6 kcal/mol  (loss of ammonia)
  CC(C)=N.N/C=C\N   ΔE 13.6 ± 0.6 kcal/mol, Ea = 54.5 ± 0.6 kcal/mol
  C=C(C)N.N=CCN   ΔE 18.6 ± 0.6 kcal/mol, Ea = 61.7 ± 0.6 kcal/mol

* * *

CC/C(C)=C(\S)OCl
  C=C(CC)C(=O)S.Cl   ΔE -43.2 ± 0.6 kcal/mol, Ea = 8.0 ± 2.1 kcal/mol  (loss of hydrogen chloride)
  CC/C(C)=C(/[O-])[SH+]Cl   ΔE -0.8 ± 2.1 kcal/mol, Ea = 11.0 ± 2.1 kcal/mol  ([1,3] shift of a group)
  CCC(C)(Cl)C(=O)S   ΔE -61.3 ± 0.6 kcal/mol, Ea = 14.5 ± 2.1 kcal/mol  ([1,3] shift of a group)

* * *

CC[C@]1(F)N[C@H]1O
  CCC(N)(F)C=O   ΔE -21.5 ± 0.5 kcal/mol, Ea = 50.7 ± 2.1 kcal/mol
  CCC1=NC1O.F   ΔE 17.5 ± 0.5 kcal/mol, Ea = 58.9 ± 0.5 kcal/mol  (loss of hydrogen fluoride)
  CCC1(F)C=N1.O   ΔE 20.9 ± 0.5 kcal/mol, Ea = 60.2 ± 0.5 kcal/mol  (loss of water)

* * *

C=C(N)C#CCl.C=CSB(C)C
  C=C(CC(N)C#CCl)SB(C)C   ΔE -18.5 ± 0.8 kcal/mol, Ea = 90.1 ± 0.9 kcal/mol  (addition)